Computed reactions and their energies (gas phase, electronic energies; products apart; closed-shell steps only; ±0.7 kcal/mol)

Reactions of C=C1C(CC)C=CC1(F)F

| product | reaction energy (kcal/mol) |
|---|---|
| C=C.C=C1C=CCC1(F)F | 23.2 |
| C=C.CC1=CC=CC1(F)F | 27.6 |
| C[C@H]1[C@@H]2C=CC(F)(F)[C@]12C | 2.7 |
| CCC1=C(C)C(F)(F)C=C1 | -1.6 |